Computed reactant, transition state and product (gas phase, electronic energies; from a machine-learned potential, ±3 kJ/mol)

O=C=C1CCCC(Cl)S1 → Cl.O=C=C1CCC=CS1 (loss of hydrogen chloride)

Start (Å)
O 2.134 -0.377 2.987
C 1.276 -0.139 2.241
C 0.264 0.148 1.447
C -0.649 -0.885 0.842
C -0.411 -0.981 -0.667
C -0.555 0.361 -1.380
C 0.399 1.444 -0.889
Cl 2.095 1.004 -1.286
S 0.177 1.799 0.865
H -0.480 -1.855 1.310
H -1.683 -0.596 1.042
H -1.124 -1.683 -1.102
H 0.588 -1.379 -0.845
H -1.568 0.748 -1.239
H -0.397 0.227 -2.449
H 0.209 2.385 -1.400

Saddle point (Å), 201 kJ/mol above the start
O 2.027 -0.526 3.199
C 1.266 -0.220 2.386
C 0.360 0.123 1.487
C -0.652 -0.839 0.915
C -0.445 -0.986 -0.591
C -0.544 0.331 -1.346
C -0.183 1.549 -0.663
Cl 2.197 1.043 -2.325
S 0.471 1.730 0.833
H -0.549 -1.801 1.412
H -1.653 -0.457 1.128
H -1.178 -1.684 -0.992
H 0.544 -1.410 -0.767
H -1.446 0.476 -1.938
H 0.354 0.398 -2.078
H -0.291 2.494 -1.183

Product (Å), 57 kJ/mol from the start
O 2.558 -0.459 2.276
C 1.528 -0.164 1.829
C 0.336 0.177 1.382
C -0.725 -0.813 0.980
C -0.814 -0.902 -0.544
C -0.832 0.436 -1.225
C -0.491 1.612 -0.677
Cl 2.726 0.101 -1.577
S 0.095 1.863 0.952
H -0.512 -1.795 1.401
H -1.677 -0.475 1.390
H -1.717 -1.448 -0.824
H 0.028 -1.489 -0.924
H -1.173 0.456 -2.254
H 1.541 0.585 -1.473
H -0.592 2.534 -1.236

Changing bonds at start, saddle and product (Å; atoms numbered as listed): C6-H15 1.09, 1.16, 2.39; C7-Cl8 1.80, 2.95, 3.67; Cl8-H15 2.86, 1.97, 1.28